[R]CC#N with ozone ([3+2] cycloaddition): computed barriers for 14 substituents R (gas phase, no zero-point energy; relative to separate molecules; lowest routes found; from a machine-learned potential)

R = 4-(trifluoromethyl)phenyl: N#CCc1ccc(C(F)(F)F)cc1.O=[O+][O-] → FC(F)(F)c1ccc(CC2=NOOO2)cc1

barrier, reaction energy (kJ/mol)
R = H, 80 ± 3, -78 ± 3
R = methyl, 78 ± 2, -79 ± 2
R = trifluoromethoxy, 77 ± 3, -85 ± 3
R = oxiranyl, 79 ± 3, -79 ± 3
R = cyano, 76 ± 3, -84 ± 3
R = methoxycarbonyl, 81 ± 3, -82 ± 3
R = chloro, 76 ± 3, -85 ± 2
R = trifluoromethyl, 78 ± 3, -80 ± 3
R = bromo, 77 ± 2, -84 ± 2
R = 4-aminophenyl, 76 ± 4, -82 ± 4
R = acetoxy, 76 ± 3, -84 ± 3
R = fluoromethyl, 79 ± 2, -78 ± 2
R = 4-(trifluoromethyl)phenyl, 80 ± 5, -80 ± 5
R = allyl, 79 ± 3, -78 ± 3